Calculated relative energies of isomers, eV (electronic energies, gas phase; best shapes found; from a machine-learned potential, ±0.02 eV)

isomer,energy
CC(C)(C=N)C(=O)F,0.00
CC1(C)C=NC1(O)F,0.92
C[C@]1(C=N)C[C@@]1(O)F,1.33

---

isomer,energy
C=C(C)C(N)(Cl)CC,0.00
CC/C(Cl)=C(/C)CN,0.29
CC[C@H](Cl)[C@]1(C)CN1,0.68

---

isomer,energy
CC(C=O)C(F)F,0.00
CO/C=C/C(F)F,0.79
COC(F)/C=C/F,0.96
COCC=C(F)F,1.18

---

isomer,energy
CC1CCB(CP)C1,0.00
CC1CCBCPC1,0.01
CC1(C)CCBC1P,0.42
CC1(C)CCB1CP,0.89
C=C(C)CCBCP,0.97

---

isomer,energy
CCOCC(C)(C)C=N,0.00
CCOCC(C)/C=C/N,0.16
C=C(COCC)C(C)N,0.33
CCOC[C@]1(C)C[C@@H]1N,0.49

---

isomer,energy
OC1=C[C@H](S[C@@H]2CS2)CCC1,0.00
CCC[C@H](C=C=O)S[C@@H]1CS1,0.66
CCCC=C=C(O)CSC=S,1.31
CCC[C@H](C#CO)S[C@@H]1CS1,2.01
CCCC(C#CO)SCC=S,2.04
C=C(S)SC(C#CO)CCC,2.10